Calculated reaction energies (electronic energies, gas phase; products apart; closed-shell steps only; from a machine-learned potential, ±3 kJ/mol)

C#CCc1cccc(/C=[CH:1]/[CH2:2][NH2:3])c1>>C#CCc1cccc(C=[CH2:1])c1.[CH2:2]=[NH:3]
broken C1–C2, N3–H4; formed C1–H4
reaction energy +99 kJ/mol

CC(=O)[CH2:2]c1cccc(/C=C/OC(F)(F)F)[cH:1]1>>CC(=O)/[CH:2]=C1/C=CC=C(/C=C/OC(F)(F)F)[CH2:1]1
broken C2–H3; formed C1–H3
reaction energy +91 kJ/mol

O=C(Cc1c[cH:1]cc(/C=C/OC(F)(F)F)[cH:2]1)[CH3:3]>>O=C1CC2=C[CH2:1]C=C(/C=C/OC(F)(F)F)[CH:2]2[CH2:3]1
broken C3–H4; formed C1–H4, C2–C3
reaction energy +79 kJ/mol

C=C[c:2]1cccc(S([CH3:3])=[O:4])[cH:1]1>>C=C[CH:2]1C=CC=C2[S+]([CH2-:3])[O:4][CH:1]21
broken C3–H5; formed C1–O4, C2–H5
reaction energy +282 kJ/mol

CC/C=C/c1cccc(S(=O)([CH3:1])=[O:2])c1>>CC/C=C/c1cccc(S(=O)(=[CH2:1])[OH:2])c1
broken C1–H3; formed O2–H3
reaction energy +202 kJ/mol

O=[N+](/C=[CH:1]/c1ccccc1)[O-:2]>>[O-][N+]1=C[CH:1](c2ccccc2)[O:2]1
formed C1–O2
reaction energy +95 kJ/mol

O=[N+:2](/[CH:1]=C/c1ccccc1)[O-:3]>>O=[N:2][O:3]/[CH:1]=C/c1ccccc1
broken C1–N2; formed C1–O3
reaction energy +6 kJ/mol

O=[N+](/[CH:1]=C/c1ccccc1)[O-:2]>>O=[N+](/[C-:1]=C/c1ccccc1)[OH:2]
broken C1–H3; formed O2–H3
reaction energy +162 kJ/mol

C=C(C)c1cccc(/C=C/[CH2:1][C:2](=O)[OH:3])c1>>C=C(C)c1cccc(/C=C/[CH3:1])c1.O=[C:2]=[O:3]
broken C1–C2, O3–H4; formed C1–H4
reaction energy -24 kJ/mol

C(=C\c1ccccc1)/C([NH2:1])=[O:2]>>C(=C\c1ccccc1)/C(=[NH:1])[OH:2]
broken N1–H3; formed O2–H3
reaction energy +44 kJ/mol

O=C(/[CH:2]=[CH:1]/c1ccccc1)[NH2:3]>>O=C1[CH:2]([CH2:1]c2ccccc2)[NH:3]1
broken N3–H4; formed C1–H4, C2–N3
reaction energy +156 kJ/mol

F[c:2]1cc[cH:1]c(/C=C\[C:3]#[CH:4])c1>>F[C@@:2]12C=C[C@H:1]3C(=C1)C=C[C:3]3=[CH:4]2
formed C1–C3, C2–C4
reaction energy +281 kJ/mol